Easiest reactions found, calculated (gas phase, no zero-point energy; reactants and products apart)

From CC(=O)OC(C)=O.[SiH4]
1. CC(=O)O[SiH3].CC=O; energy change -24.6 ± 0.6 kcal/mol, Ea = 31.6 ± 0.6 kcal/mol
2. CC(=O)OC(=O)C[SiH3].[H][H]; energy change 6.3 ± 0.6 kcal/mol, Ea = 77.1 ± 0.6 kcal/mol

From C#N.O=C(O)CF
1. N=COC(=O)CF; energy change -3.5 ± 0.5 kcal/mol, Ea = 22.8 ± 0.5 kcal/mol  (addition)
2. [C-]#[N+]C(O)(O)CF; energy change 16.4 ± 0.5 kcal/mol, Ea = 49.4 ± 0.5 kcal/mol  (addition)
3. N=CO/C(O)=C\F; energy change 20.2 ± 0.5 kcal/mol, Ea = 49.8 ± 0.5 kcal/mol  (addition)
4. O=C(CF)/N=C\O; energy change -9.9 ± 0.5 kcal/mol, Ea = 59.5 ± 0.5 kcal/mol
5. O=C(O)C/N=C\F; energy change -13.2 ± 0.5 kcal/mol, Ea = 78.9 ± 0.5 kcal/mol

From CS(=O)(=O)CF.O=[O+][O-]
1. CS(=O)(=O)C(F)OOO; energy change -49.6 ± 0.6 kcal/mol, Ea = 29.9 ± 2.1 kcal/mol  (addition)
2. O=S(=O)(CF)COOO; energy change -41.0 ± 0.6 kcal/mol, Ea = 32.4 ± 2.1 kcal/mol  (addition)

From C[C@@]12C[C@@H]1C2=S.N[SiH2]NC=O
1. C[C@@]12C[C@@H]1[C@]2(S)O/C=N/[SiH2]N; energy change 3.5 ± 0.8 kcal/mol, Ea = 16.4 ± 0.8 kcal/mol  (addition)
2. C[C@@]1([Si@@H](N)NC=O)C[C@@H]1C=S; energy change -44.9 ± 0.8 kcal/mol, Ea = 31.0 ± 0.8 kcal/mol

From CC(=O)OCF.[SiH4]
1. CC(O[SiH3])OCF; energy change -26.4 ± 0.5 kcal/mol, Ea = 41.1 ± 0.5 kcal/mol  (addition)
2. CC=O.FCO[SiH3]; energy change -13.6 ± 0.5 kcal/mol, Ea = 45.0 ± 0.6 kcal/mol
3. COC(C)=O.F[SiH3]; energy change -46.2 ± 0.5 kcal/mol, Ea = 59.5 ± 0.5 kcal/mol
4. O=C(C[SiH3])OCF.[H][H]; energy change 6.5 ± 0.5 kcal/mol, Ea = 80.3 ± 0.5 kcal/mol

From CC(=O)OC(=O)Cc1ccccc1.[N-]=[N+]=N
1. CC(=O)OC(=O)CC1=CC=C[C@@H]2N=NN[C@H]12; energy change 10.1 ± 1.2 kcal/mol, Ea = 38.6 ± 1.1 kcal/mol  ([3+2] cycloaddition)